Calculated barriers for different R in [R]CC(=C)[O-] ([1,3] hydrogen shift) (gas phase, electronic energies; closed-shell steps only; lowest routes found; ±0.4 kcal/mol)

R = 2-thienyl: C=C([O-])Cc1cccs1 → [CH2-]/C(O)=C\c1cccs1

barrier relative to R = H, reaction energy (kcal/mol)
formyl: -15.8, 1.9
methoxycarbonyl: -14.1, 0.6
acetyl: -13.9, 8.2
nitro: -13.5, -9.8
cyano: -12.5, 11.5
4-pyridyl: -12.0, 8.5
4-(trifluoromethyl)phenyl: -11.4, 8.9
methylsulfonyl: -11.3, 7.4
trifluoromethyl: -10.2, 18.5
ethynyl: -10.0, 11.2
4-chlorophenyl: -9.7, 12.8
2-thienyl: -9.4, 13.6
2-furyl: -9.1, 14.7
phenyl: -9.0, 14.3
propynyl: -8.7, 16.6
4-methylphenyl: -8.6, 15.6
4-fluorophenyl: -8.2, 15.6
vinyl: -7.9, 14.9
4-methoxyphenyl: -7.6, 17.2
isopropenyl: -7.4, 19.3
4-aminophenyl: -7.1, 17.4
trimethylsilyl: -7.1, 20.1
methylthio: -6.4, 17.5
methylsulfinyl: -6.3, 13.7
bromo: -5.9, 27.0
carboxy: -5.6, 8.3
difluoromethyl: -5.5, 21.8
dimethylphosphino: -5.4, 18.2
chloro: -4.7, 27.9
carbamoyl: -4.5, 17.3
trifluoromethoxy: -3.8, 27.5
acetoxy: -2.5, 29.1
phenoxy: -2.2, 30.2
mercapto: -2.0, 24.4
dihydroxyboryl: -1.3, 22.0
dimethylamino: -1.1, 29.0
methoxymethyl: -0.9, 24.4
tert-butyl: -0.3, 31.4
isopropyl: -0.1, 30.3
cyclopropyl: -0.1, 28.4
H: 0.0, 30.4
cyanomethyl: 0.1, 29.0
aminomethyl: 0.3, 30.0
fluoro: 0.6, 35.1
ethyl: 0.7, 30.7
methyl: 1.1, 30.7
propargyl: 1.3, 31.0
methoxy: 1.3, 32.5
allyl: 1.3, 30.2
benzyl: 1.4, 30.5
2-oxopropyl: 1.8, 27.6
acetamido: 3.3, 32.6
2-hydroxyethyl: 5.0, 34.1
hydroxy: 9.1, 42.2
(R = H: 49.5 kcal/mol)